Computed reactions and their energies (electronic energies, gas phase; reactants and products apart; closed-shell steps only)

Start: C/C=C(/N)OC.C=C(F)C=O
  COC(=N)[C@H](C)[C@](C)(F)C=O   ΔE = -39.3 ± 0.8 kcal/mol  (addition)
  C=C[C@](N)(OC)[C@@H](O)C(=C)F   ΔE = -13.3 ± 0.8 kcal/mol  (addition)
  C/C=C(/NC(C)(F)C=O)OC   ΔE = -24.7 ± 0.8 kcal/mol  (addition)

Start: C=C(N)[C@]1(C)OC[C@@H]1O
  C/C(N)=C(\C)OCC=O   ΔE = -2.8 ± 0.6 kcal/mol
  C=C(N)C(C)=O.C=CO   ΔE = 1.0 ± 0.6 kcal/mol  (retro-[2+2] cycloaddition)
  C=C(N)C1(C)C=CO1.O   ΔE = 20.9 ± 0.6 kcal/mol  (loss of water)
  C=C(N)C(C)(C=O)OC   ΔE = -1.5 ± 0.6 kcal/mol
  C=C(N)C(C)OCC=O   ΔE = -3.0 ± 0.6 kcal/mol

Start: C=C(OC)C(C)CC=O
  CO[C@H]1CC(=O)C[C@@H]1C   ΔE = -17.6 ± 0.4 kcal/mol
  CO[C@]1(C)OC=C[C@H]1C   ΔE = -5.1 ± 0.4 kcal/mol
  C=CC(=C)OC.C=CO   ΔE = 31.5 ± 0.4 kcal/mol
  C/C=C(/C)OC.C=C=O   ΔE = 24.8 ± 0.4 kcal/mol  (loss of ketene)
  C=C(OC)C(C)/C=C\O   ΔE = 6.3 ± 0.4 kcal/mol  ([1,3] hydrogen shift)

Start: CC(C)CC1=C(CO)C1(C)C
  C.CC1=C(CO)C12CC2(C)C   ΔE = 34.0 ± 0.4 kcal/mol  (loss of methane)

Start: CCC1C=C1[C]SC
  CS[C@H]1CC[C@H]2C=C21   ΔE = -32.3 ± 0.6 kcal/mol
  C=[S+]/[C-]=C1\CC1CC   ΔE = -0.7 ± 0.6 kcal/mol  ([1,5] hydrogen shift)

Start: CN(C)CSO
  CN(C)C=S.O   ΔE = -16.8 ± 0.4 kcal/mol  (loss of water)
  CN(C)SCO   ΔE = -2.6 ± 0.4 kcal/mol